[4+2] cycloaddition, calculated (electronic energies, gas phase; relative to separate molecules; ±0.8 kcal/mol)

barrier in kcal/mol
C=C(Cl)C(=O)F.NN(P)C1=COO1>>NN(P)[C@]12OO[C@H]1CC(Cl)=C(F)O2  9.8
C/C(P)=C/NN.C=NC1=CC1>>C[C@]1(P)CN=C2C[C@@H]2[C@H]1NN  17.8
C/C=C1/NN1C.Fc1ccc(Cl)o1>>C[C@@H]1[C@]2(F)C=C[C@@](Cl)(O2)[C@@]12NN2C  20.3
C/C(P)=C/NN.C=NC1=CC1>>C[C@]1(P)[C@@H](NN)CN=C2C[C@H]21  21.2
C#C/N=C\C.CC1CC=NP1>>C[C@H]1C[C@@H]2[C@@H](C)N=C=CN2P1  22.4
C/C(P)=C/NN.C=NC1=CC1>>C[C@@]1(P)[C@H](NN)CN=C2C[C@H]21  24.1
C1=NCCO1.Cc1ccc(F)o1>>C[C@]12C=C[C@](F)(O1)N1CCO[C@H]12  27.3
CC(=S)N(C)C.Oc1cnco1>>CN(C)[C@]1(C)S[C@H]2N=C[C@]1(O)O2  28.9
C=C(C)C(N)=O.S=C1SCS1>>CC1=C(N)OC2(SCS2)SC1  30.0
C#C/C(P)=C/C.CCONC#N>>CCONC1=NC(C)C(P)=C=C1  31.5
C=C1CON1.C=CC#CCl>>ClC1=C=CCCC12CON2  33.5
BrC1=CNO1.N#CC1=NNC=C1>>N#CC1=C[C@H]2NN1[C@@H]1NO[C@]21Br  34.4